Computed reactions, easiest found (gas phase, no zero-point energy; products apart; closed-shell steps only)

{"reactant": "C=CN(C)CCC", "reactions_kcal_mol": [{"product": "C/C=N/C.C=CC", "barrier": 57, "reaction_energy": 15, "error": 1, "type": "loss of propene"}, {"product": "C/C=N\\C.C=CC", "barrier": 62, "reaction_energy": 18, "error": 1, "type": "loss of propene"}, {"product": "C=CC.C=CNC", "barrier": 79, "reaction_energy": 19, "error": 1, "type": "loss of propene"}, {"product": "C=C.C=CN(C)C", "barrier": 83, "reaction_energy": 27, "error": 1, "type": "loss of ethylene"}, {"product": "C=C.CC/C=N\\C", "barrier": 90, "reaction_energy": 22, "error": 2, "type": "loss of ethylene"}, {"product": "CN1CCCCC1", "barrier": 116, "reaction_energy": -17, "error": 1}]}